Computed reactions, easiest found (electronic energies, gas phase; products apart; closed-shell steps only; from a machine-learned potential)

product, reaction energy, barrier (kcal/mol)

**B[C@@H]1O[C@H]2NO[C@@H]12**
BC(C=O)OC=N	-70 ± 1	32 ± 2
BC1=CC([NH2+][O-])O1	7 ± 1	44 ± 1
B[C@H](O)[C@H]1C=NO1	-20 ± 1	53 ± 1

---

**C/N=C/COC(F)(F)F**
CN/C=C/OC(F)(F)F	5 ± 1	65 ± 1  ([1,3] hydrogen shift)
C/N=C/CF.O=C(F)F	12 ± 1	68 ± 1
C=CN=C.OC(F)(F)F	13 ± 1	80 ± 1
F.[CH2-][N+]1=CCOC1(F)F	41 ± 1	81 ± 1  (loss of hydrogen fluoride)
C=C=NC.OC(F)(F)F	18 ± 1	82 ± 1

---

**C/N=C(\COC(F)(F)F)N(C)C**
C=NC(=C)N(C)C.OC(F)(F)F	16 ± 1	71 ± 2
CN/C(=C/OC(F)(F)F)N(C)C	8 ± 1	73 ± 1  ([1,3] hydrogen shift)
CCOC(F)(F)F.CN=C=NC	11 ± 1	120 ± 1